Easiest reactions found, calculated (gas phase, no zero-point energy; reactants and products apart; from a machine-learned potential)

product, reaction energy, barrier (kJ/mol)

Reactions of Br.C#CCC1=CC(=O)OC1=O
C#CCC1=CC(=O)OC1(O)Br	-3 ± 3	133 ± 3  (addition)
C#CC/C(=C/C(=O)Br)C(=O)O	4 ± 3	141 ± 3
C=C(Br)CC1=CC(=O)OC1=O	-135 ± 3	155 ± 3  (addition)
C#CCC1(Br)CC(=O)OC1=O	-60 ± 3	181 ± 4  (addition)
C#CC[C@H]1C(=O)OC(=O)[C@@H]1Br	-52 ± 3	203 ± 3  (addition)
O=C1OC(=O)C2=C1CC(Br)C2	-184 ± 3	358 ± 3

---

Reactions of CC(=O)OC1=CC(=O)OC1=O.Cl
CC(=O)OC1=CC(O)(Cl)OC1=O	9 ± 4	116 ± 4  (addition)
CC(=O)Cl.O=C1C=C(O)C(=O)O1	8 ± 4	121 ± 4
CC(O)(Cl)OC1=CC(=O)OC1=O	2 ± 4	124 ± 4  (addition)
CC(=O)OC1(Cl)CC(=O)OC1=O	-49 ± 4	176 ± 4  (addition)

---

Reactions of Cl.O=C1C=C(c2ccc(C(F)(F)F)cc2)C(=O)O1
O=C1OC(O)(Cl)C=C1c1ccc(C(F)(F)F)cc1	6 ± 5	109 ± 5  (addition)
O=C1CC(Cl)(c2ccc(C(F)(F)F)cc2)C(=O)O1	-28 ± 5	189 ± 5  (addition)
O=C1C=C(C2=CCC(Cl)(C(F)(F)F)C=C2)C(=O)O1	63 ± 5	240 ± 5  (addition)

---

Reactions of Cl.O=C1C=C(CCO)C(=O)O1
O=C1OC(O)(Cl)C=C1CCO	5 ± 3	115 ± 3  (addition)
O=C1C=C(CCO)C(O)(Cl)O1	-1 ± 3	119 ± 3  (addition)
O=C1CC(Cl)(CCO)C(=O)O1	-43 ± 3	195 ± 3  (addition)
O=C1OC(=O)[C@H](CCO)[C@H]1Cl	-36 ± 3	226 ± 3  (addition)

---

Reactions of C=C(C)C1=CC(=O)OC1=O.Cl
C=C(C)C1=CC(=O)OC1(O)Cl	6 ± 3	122 ± 3  (addition)
CC(C)=C1C(=O)OC(=O)C1Cl	-48 ± 3	134 ± 3  (addition)
C/C(CCl)=C1/CC(=O)OC1=O	-55 ± 3	152 ± 3  (addition)
CC(C)(Cl)C1=CC(=O)OC1=O	-68 ± 3	166 ± 3  (addition)
C=C(C)C1(Cl)CC(=O)OC1=O	-26 ± 3	185 ± 3  (addition)
CC(CCl)C1=CC(=O)OC1=O	-62 ± 3	195 ± 3  (addition)
C/C(CCl)=C1\CC(=O)OC1=O	-57 ± 3	205 ± 3  (addition)
C=C(C)[C@H]1C(=O)OC(=O)[C@@H]1Cl	-22 ± 3	226 ± 3  (addition)

---

Reactions of Cl.N#CC1=CC(=O)OC1=O
N#CC1=CC(O)(Cl)OC1=O	0 ± 3	109 ± 3  (addition)
N#CC1=CC(=O)OC1(O)Cl	-1 ± 3	123 ± 3  (addition)
N#C/C(=C/C(=O)Cl)C(=O)O	4 ± 3	155 ± 3
N=C(Cl)C1=CC(=O)OC1=O	-32 ± 3	180 ± 3  (addition)
N=C=C1C(=O)OC(=O)C1Cl	23 ± 3	187 ± 3  (addition)
N#C[C@H]1C(=O)OC(=O)[C@@H]1Cl	-37 ± 3	220 ± 3  (addition)

---

Reactions of C#CC1=CC(=O)OC1=O.Cl
C#CC1=CC(O)(Cl)OC1=O	6 ± 3	108 ± 3  (addition)
C=C=C1C(=O)OC(=O)C1Cl	-49 ± 3	172 ± 3  (addition)
C=C(Cl)C1=CC(=O)OC1=O	-140 ± 3	192 ± 3  (addition)
O=C1CC(=C=CCl)C(=O)O1	-56 ± 3	203 ± 3  (addition)
C#CC1(Cl)CC(=O)OC1=O	-27 ± 3	206 ± 3  (addition)
C#C[C@H]1C(=O)OC(=O)[C@@H]1Cl	-27 ± 3	226 ± 3  (addition)

---

Reactions of CC(=O)NC1=CC(=O)OC1=O.Cl
CC(O)(Cl)NC1=CC(=O)OC1=O	19 ± 4	139 ± 4  (addition)

---

Reactions of Cl.O=C1C=C(B(O)O)C(=O)O1
O=C1OC(O)(Cl)C=C1B(O)O	2 ± 3	108 ± 3  (addition)
O=C(Cl)/C=C(/B(O)O)C(=O)O	6 ± 3	145 ± 3
O=C1C=CC(=O)O1.OB(O)Cl	-43 ± 3	194 ± 3
O=C1CC(Cl)(B(O)O)C(=O)O1	-35 ± 3	203 ± 3  (addition)

---

Reactions of COCC1=CC(=O)OC1=O.Cl
COC/C(=C/C(=O)Cl)C(=O)O	8 ± 3	142 ± 3
COC/C(=C/C(=O)O)C(=O)Cl	7 ± 3	144 ± 3
COCC1(Cl)CC(=O)OC1=O	-53 ± 3	201 ± 3  (addition)
COC[C@H]1C(=O)OC(=O)[C@@H]1Cl	-37 ± 3	233 ± 3  (addition)

---

Reactions of CC1=CC(=O)OC1=O.Cl
CC1=CC(O)(Cl)OC1=O	19 ± 3	108 ± 3  (addition)
CC1=CC(=O)OC1(O)Cl	3 ± 3	112 ± 3  (addition)
C/C(=C/C(=O)Cl)C(=O)O	10 ± 3	146 ± 3
CC1(Cl)CC(=O)OC1=O	-45 ± 3	195 ± 3  (addition)
C[C@H]1C(=O)OC(=O)[C@@H]1Cl	-35 ± 3	223 ± 3  (addition)

---

Reactions of CS(=O)C1=CC(=O)OC1=O.Cl
CS(=O)C1=CC(O)(Cl)OC1=O	2 ± 3	115 ± 3  (addition)
CS(=O)C1=CC(=O)OC1(O)Cl	3 ± 3	124 ± 3  (addition)
CS(=O)/C(=C/C(=O)Cl)C(=O)O	-3 ± 3	145 ± 3
CS(=O)/C(=C/C(=O)O)C(=O)Cl	-5 ± 3	153 ± 3
CS(=O)C1(Cl)CC(=O)OC1=O	-54 ± 3	213 ± 3  (addition)
CS(=O)C1C(=O)OC(=O)C1Cl	-48 ± 3	220 ± 3  (addition)